Calculated start, saddle point and product (gas phase, electronic energies; ±0.5 kcal/mol)

C=C([O-])B(O)O → CC(=O)B([O-])O ([1,4] hydrogen shift)

Reactant (Å):
C -0.108 -1.497 -0.273
C -0.565 -0.327 0.288
O -1.613 -0.175 1.038
B 0.183 1.057 0.064
O 1.328 1.286 -0.672
O -0.421 2.100 0.688
H -0.621 -2.441 -0.126
H 0.793 -1.504 -0.879
H 1.614 0.447 -1.035
H -1.172 1.604 1.101

Transition state (Å), 24.8 kcal/mol above it:
C 0.167 -1.282 -0.460
C -0.614 -0.302 0.285
O -1.760 -0.425 0.757
B 0.142 1.118 0.091
O 0.986 1.072 -0.930
O -0.155 2.221 0.883
H -0.344 -2.204 -0.734
H 1.148 -1.462 -0.014
H 0.713 -0.131 -1.147
H -0.866 1.945 1.465

Product (Å), at -5.2 kcal/mol:
C 0.174 -1.299 -0.505
C -0.430 -0.130 0.245
O -1.401 -0.331 0.980
B 0.262 1.355 0.043
O 1.241 1.530 -0.767
O -0.390 2.311 0.872
H -0.532 -2.127 -0.568
H 1.064 -1.623 0.040
H 0.515 -0.971 -1.485
H -1.083 1.836 1.341

Bond lengths, start to saddle to product (Å; atoms in order): O5–H9 0.96, 1.25, 2.70; C1–H9 2.71, 1.45, 1.09


CSCS(=O)(=O)O → CSC=S(=O)(O)O ([1,3] hydrogen shift)

Reactant (Å):
C 0.013 -0.413 1.046
S -1.418 0.510 0.529
O -1.518 0.429 -0.890
O -2.507 0.173 1.370
O -1.005 1.983 0.929
S 1.527 0.142 0.262
C 1.413 -0.716 -1.320
H -0.196 -1.458 0.827
H 0.103 -0.276 2.121
H -0.322 2.284 0.312
H 2.295 -0.424 -1.884
H 1.431 -1.792 -1.163
H 0.516 -0.418 -1.853

Transition state (Å), 65.4 kcal/mol above it:
C -0.076 -0.549 1.044
S -1.462 0.447 0.727
O -1.744 -0.236 -0.603
O -2.541 0.482 1.643
O -1.041 1.913 0.391
S 1.441 0.212 0.527
C 1.653 -0.466 -1.134
H -0.910 -0.984 -0.199
H -0.056 -0.891 2.074
H -0.074 1.877 0.197
H 2.587 -0.061 -1.518
H 1.719 -1.549 -1.076
H 0.836 -0.172 -1.788

Product (Å), at 46.5 kcal/mol:
C 0.021 -0.233 1.171
S -1.348 0.477 0.701
O -1.621 0.168 -0.842
O -2.515 0.244 1.469
O -1.183 2.023 0.469
S 1.494 0.354 0.469
C 1.786 -0.751 -0.934
H -1.601 -0.792 -0.941
H -0.043 -0.760 2.109
H -0.243 2.173 0.256
H 2.728 -0.446 -1.385
H 1.865 -1.776 -0.585
H 0.990 -0.657 -1.669

Bond lengths, start to saddle to product (Å; atoms in order): C1–H8 1.09, 1.56, 2.72; O3–H8 2.87, 1.19, 0.97